Computed reactant, transition state and product (gas phase, electronic energies; machine-learned potential, ±0.03 eV)

CN/C(N)=C(\NC)C(C)(F)Cl → CNC(=[NH2+])/C(NC)=C(/C)F.[Cl-] (dissociation)

Reactant (Å):
C -0.8 3.2 0.2
N -0.5 1.9 -0.4
C -0.7 0.7 0.3
N -1.7 0.8 1.2
C 0.2 -0.3 0.2
N 1.2 -0.1 -0.8
C 1.0 -0.7 -2.1
C 0.0 -1.6 0.8
C 1.2 -2.5 0.8
F -0.4 -1.5 2.1
Cl -1.4 -2.6 0.0
H -0.5 4.0 -0.5
H -1.9 3.3 0.3
H -0.4 3.3 1.2
H 0.3 1.9 -0.9
H -1.9 -0.1 1.6
H -2.6 1.2 0.8
H 2.1 -0.4 -0.5
H 0.8 -1.8 -2.1
H 0.1 -0.3 -2.5
H 1.8 -0.5 -2.8
H 1.5 -2.8 -0.2
H 2.0 -2.0 1.3
H 1.0 -3.4 1.4

Transition state (Å), 0.22 eV above it:
C -1.2 3.1 -0.1
N -0.3 2.0 -0.1
C -0.5 0.8 0.5
N -1.6 0.6 1.2
C 0.5 -0.2 0.3
N 1.4 -0.1 -0.8
C 0.9 -0.6 -2.0
C 0.4 -1.4 1.0
C 1.3 -2.6 0.8
F -0.1 -1.4 2.3
Cl -1.6 -2.5 0.3
H -0.8 3.9 -0.7
H -2.2 2.8 -0.5
H -1.4 3.4 0.9
H 0.6 2.0 -0.6
H -1.9 -0.4 1.3
H -2.3 1.3 1.2
H 2.3 -0.4 -0.6
H 0.6 -1.7 -2.0
H -0.0 -0.0 -2.3
H 1.6 -0.5 -2.8
H 1.4 -2.8 -0.2
H 2.3 -2.3 1.2
H 1.0 -3.4 1.3

Product (Å), at -0.11 eV:
C -1.2 3.1 -0.1
N -0.2 2.0 -0.0
C -0.5 0.8 0.4
N -1.6 0.4 0.9
C 0.6 -0.2 0.3
N 1.3 -0.1 -1.0
C 0.6 -0.7 -2.1
C 0.8 -1.2 1.2
C 1.6 -2.4 1.1
F 0.2 -1.0 2.4
Cl -2.1 -2.4 0.5
H -0.7 3.9 -0.6
H -2.1 2.8 -0.7
H -1.5 3.4 0.9
H 0.7 2.1 -0.5
H -1.9 -0.6 0.9
H -2.4 1.1 1.0
H 2.2 -0.6 -0.9
H 0.3 -1.7 -2.0
H -0.3 -0.1 -2.3
H 1.2 -0.6 -3.0
H 2.0 -2.5 0.1
H 2.4 -2.4 1.8
H 1.0 -3.2 1.3

Changing bonds at start, saddle and product (Å; atoms numbered as listed): C8-Cl11 1.84, 2.29, 3.21